Computed reactions and barriers (gas phase, no zero-point energy; relative to separate molecules; from a machine-learned potential, ±0.8 kcal/mol)

reactant: C[C:1](OCF)=[O:2].c1c[nH:3]cn1
product: C[C:1](OCF)([OH:2])[n:3]1ccnc1
bonds: broken N3-H4; formed C1-N3, O2-H4
barrier: 52.1 kcal/mol
reaction energy: 1.6 kcal/mol

reactant: FCOC([CH3:1])=[O:2].c1n[cH:4][cH:3][nH]1
product: FCOC(=[CH2:1])[O:2][CH:3]1NC=N[CH2:4]1
bonds: broken C1-H5; formed O2-C3, H5-C4
barrier: 55.3 kcal/mol
reaction energy: 30.3 kcal/mol

reactant: O=C(OCF)[CH3:1].c1n[cH:3][nH][cH:2]1
product: O=C(OCF)[CH2:1][CH:2]1C=N[CH2:3]N1
bonds: broken C1-H4; formed C1-C2, H4-C3
barrier: 63.9 kcal/mol
reaction energy: 7.2 kcal/mol

reactant: O=C(OCF)[CH3:1].c1n[cH:3][nH][cH:2]1
product: O=C(OCF)[CH2:1][CH:3]1N=C[CH2:2]N1
bonds: broken C1-H4; formed C1-C3, H4-C2
barrier: 64.4 kcal/mol
reaction energy: 4.7 kcal/mol

reactant: CC(=O)O[CH2:1]F.c1n[cH:3][nH][cH:2]1
product: CC(=O)O[C@H:1](F)[C@@H:3]1N=C[CH2:2]N1
bonds: broken C1-H4; formed C1-C3, H4-C2
barrier: 70.9 kcal/mol
reaction energy: 2.4 kcal/mol

reactant: CC(=O)O[CH2:1]F.c1n[cH:3][nH][cH:2]1
product: CC(=O)O[C@@H:1](F)[C@@H:3]1N=C[CH2:2]N1
bonds: broken C1-H4; formed C1-C3, H4-C2
barrier: 73.4 kcal/mol
reaction energy: 2.3 kcal/mol

reactant: C1=[CH:3]C[CH:4]=C1.FCOc1cc[cH:2][cH:1]c1
product: FCOC1=C[C@H:1]2[C@@H:2](C=C1)[C@@H:4]1C=C[C@H:3]2C1
bonds: formed C1-C3, C2-C4
barrier: 34.4 kcal/mol
reaction energy: 4.2 kcal/mol

reactant: C1=[CH:3]C[CH:4]=C1.FCOc1ccc[cH:1][cH:2]1
product: FCOC1=CC=C[C@@H:1]2[C@H:2]1[C@@H:4]1C=C[C@H:3]2C1
bonds: formed C1-C3, C2-C4
barrier: 35.3 kcal/mol
reaction energy: 2.7 kcal/mol

reactant: C1=[CH:3]C[CH:4]=C1.FCO[c:1]1cccc[cH:2]1
product: FCO[C@:1]12C=CC=C[C@H:2]1[C@H:4]1C=C[C@@H:3]2C1
bonds: formed C1-C3, C2-C4
barrier: 37.5 kcal/mol
reaction energy: 3.9 kcal/mol

reactant: CC(=O)OC(=O)Cc1ccc([NH2:1])[cH:2]c1.[CH2:3]=[PH:4]
product: CC(=O)OC(=O)CC1=C[CH:2]([PH:4][CH3:3])C(=[NH:1])C=C1
bonds: broken N1-H5; formed C2-P4, H5-C3
barrier: 21.0 kcal/mol
reaction energy: -4.6 kcal/mol

reactant: C[C:1](OC(=O)CC1CC1)=[O:2].O[NH2:3]
product: C[C:1](OC(=O)CC1CC1)([OH:2])[NH:3]O
bonds: broken N3-H4; formed C1-N3, O2-H4
barrier: 31.2 kcal/mol
reaction energy: -12.1 kcal/mol